Isomers by computed energy, kJ/mol (gas phase, no zero-point energy; best shapes found; ±3 kJ/mol)

| isomer | energy |
|---|---|
| CCN/N=C(/N)SCC | 0 |
| C/C=N/NC(N)SCC | 29 |
| CC/N=N/C(N)SCC | 34 |

| isomer | energy |
|---|---|
| C=CCC(Cl)/C(=C\C)OC | 0 |
| C=C[C@@]1(OC)[C@@H](C)C[C@H]1Cl | 17 |
| CO[C@@]12[C@@H](C[C@@H]1C)C[C@H]2Cl | 36 |

| isomer | energy |
|---|---|
| C#CC(C(=C)C)C(C)(C)F | 0 |
| C=CCC=C=CC(C)(C)F | 3 |
| C#CC(CC=C)C(C)(C)F | 12 |
| C#CC(C1CC1)C(C)(C)F | 26 |

| isomer | energy |
|---|---|
| CC1(C)COBS1 | 0 |
| CC1(S)CBOC1 | 88 |
| CBOCC(C)=S | 139 |
| COBCC(C)=S | 146 |
| CC1(S)C=[O+][BH2-]C1 | 237 |